Computed activation energies (gas phase, electronic energies; closed-shell steps only; machine-learned potential, ±0.6 kcal/mol)

CC(O)[C:3](Cl)([O:2][CH3:1])[O:4]C>>CC(O)[C:3](Cl)=[O:2].C[O:4][CH3:1]
broken C1–O2, C3–O4; formed C1–O4
barrier 68 kcal/mol

COC(Cl)(OC)[CH:1]([CH3:2])[OH:3]>>COC(Cl)(OC)[CH:1]=[CH2:2].[OH2:3]
broken C1–O3, C2–H4; formed O3–H4
barrier 77 kcal/mol